Calculated barriers (gas phase, no zero-point energy; from a machine-learned potential, ±0.5 kcal/mol)

**C=CC1=C(CC)C1C**
  C/C=C1\C(=C\C)C1C   Ea = 44.3 kcal/mol
  C=CC(=C=CC)CC   Ea = 45.6 kcal/mol
  C/C=C1C(C)=C\1CC   Ea = 63.3 kcal/mol
  C=CC(C=C)=CCC   Ea = 75.0 kcal/mol
  CC/C=C1C=C\1CC   Ea = 86.5 kcal/mol

**C=CCC1=CN(C)C1=C**
  C=C=C(/C=N/C)CC=C   Ea = 31.1 kcal/mol
  C=CCC1=C[N+](=C)[C-]1C   Ea = 66.5 kcal/mol

**CC(Cl)/C(N)=N/C(N)=O**
  CC(Cl)C(=N)/N=C(/N)O   Ea = 10.2 kcal/mol
  CC(Cl)/C(N)=[NH+]/C(=N)[O-]   Ea = 47.4 kcal/mol
  CC(Cl)/C(N)=N/C(=N)O   Ea = 48.8 kcal/mol
  C=C/C(N)=N/C(N)=O.Cl   Ea = 58.7 kcal/mol

**C[C@H](CC=C=C=O)O[C@@H](C)O**
  CC(O)CC=C=C=O.CC=O   Ea = 46.8 kcal/mol
  C=CCC=C=C=O.CC(O)O   Ea = 72.2 kcal/mol